Isomers by computed energy, kJ/mol (electronic energies, gas phase; best shapes found; ±3 kJ/mol)

isomer,energy
FCCCC1CS1,0
C=CCCSCF,32
FCSCC1CC1,51

---

isomer,energy
CC(C)=[N+](C)C,0
C=[N+](C)C(C)C,41
C[NH+]1CC1(C)C,65

---

isomer,energy
CC(=O)CC/N=C(\F)C(C)=O,0
C=NC(F)(CC(C)=O)C(C)=O,21
CC(=O)CN1CC1(F)C(C)=O,97
C=C(C)O/N=C/C(F)=C(/C)O,242
C=C(C)ON1CC1(F)C(C)=O,278

---

isomer,energy
C[C@H](O)N[C@@H](C)[C@](C)(F)Cl,0
CN[C@H](O)[C@@H](C)[C@](C)(F)Cl,17
C[C@H](NO)[C@@H](C)[C@](C)(F)Cl,145